Easiest reactions found, calculated (gas phase, no zero-point energy; relative to separate molecules; machine-learned potential)

C1=CCC=C1.CC(=O)CN
  CC(=O)[C@H](N)[C@H]1C=CCC1   activation energy 37.2 ± 2.1 kcal/mol; ΔE -20.4 ± 0.7 kcal/mol  (addition)
  NCC(=O)CC1C=CCC1   activation energy 50.8 ± 0.7 kcal/mol; ΔE -18.3 ± 0.7 kcal/mol  (addition)

* * *

C1=CCC=C1.NCc1ccco1
  NCC1=C[C@H]2[C@@H](O1)[C@H]1C=C[C@@H]2C1   activation energy 21.6 ± 0.9 kcal/mol; ΔE -14.4 ± 0.8 kcal/mol  ([4+2] cycloaddition)
  NCc1occc1C1C=CCC1   activation energy 47.5 ± 0.9 kcal/mol; ΔE -20.3 ± 0.8 kcal/mol  (addition)

* * *

C1=CCC=C1.CCCN
  CCCNC1C=CCC1   activation energy 40.4 ± 0.6 kcal/mol; ΔE -14.1 ± 0.6 kcal/mol  (addition)
  C[C@H](CN)[C@@H]1C=CCC1   activation energy 55.4 ± 2.1 kcal/mol; ΔE -18.8 ± 0.6 kcal/mol  (addition)
  NCCCC1C=CCC1   activation energy 59.5 ± 0.6 kcal/mol; ΔE -18.0 ± 0.6 kcal/mol  (addition)
  NCCCC1CC=CC1   activation energy 91.2 ± 0.7 kcal/mol; ΔE -18.2 ± 0.6 kcal/mol  (addition)

* * *

C1=CCC=C1.NCCN
  NCCNC1C=CCC1   activation energy 42.2 ± 0.6 kcal/mol; ΔE -13.8 ± 0.6 kcal/mol  (addition)
  NCCNC1CC=CC1   activation energy 49.4 ± 0.6 kcal/mol; ΔE -13.3 ± 0.6 kcal/mol  (addition)

* * *

C1=CCC=C1.NCc1ccc(Cl)cc1
  NCC1=C[C@H]2[C@H]3C=C[C@H](C3)[C@@]2(Cl)C=C1   activation energy 35.5 ± 1.1 kcal/mol; ΔE 1.2 ± 1.0 kcal/mol  ([4+2] cycloaddition)

* * *

C1=CCC=C1.CP(C)CN
  CP(C)CNC1C=CCC1   activation energy 41.1 ± 0.7 kcal/mol; ΔE -14.4 ± 0.7 kcal/mol  (addition)
  CP(C)[C@H](N)[C@@H]1C=CCC1   activation energy 45.7 ± 2.1 kcal/mol; ΔE -21.0 ± 0.7 kcal/mol  (addition)
  CP(C)CNC1CC=CC1   activation energy 48.4 ± 0.7 kcal/mol; ΔE -14.1 ± 0.7 kcal/mol  (addition)
  CP(CN)CC1C=CCC1   activation energy 54.9 ± 2.1 kcal/mol; ΔE -17.1 ± 0.7 kcal/mol  (addition)
  CP(CN)CC1CC=CC1   activation energy 88.3 ± 0.8 kcal/mol; ΔE -17.2 ± 0.7 kcal/mol  (addition)